Isomers, calculated energies in kJ/mol (electronic energies, gas phase; best shapes found; from a machine-learned potential, ±2 kJ/mol)

NCC(C=O)C(=O)O < NCO/C=C/C(=O)O < N[C@H]1O[C@@H]1C=C(O)O
0, 28, 135